Calculated relative energies of isomers, eV (gas phase, electronic energies; best shapes found; ±0.02 eV)

| isomer | energy |
|---|---|
| C/C=C(CC)/C(=C\C)N=O | 0.00 |
| C=C(CC)/C(=C\CC)N=O | 0.01 |
| C=CC(N=O)=C(CC)CC | 0.08 |

---

| isomer | energy |
|---|---|
| C=C(OC)O[SiH](O)F | 0.00 |
| CO/C(=C/F)[SiH](O)O | 2.25 |
| CO[SiH](O)O[C]CF | 3.08 |
| CO[C@@]1(CF)O[Si@H]1O | 3.32 |